Calculated start, saddle point and product (electronic energies, gas phase; ±0.5 kcal/mol)

C=C=C1[C@@H](CCl)P[C@@]1(C)Cl → C=C(Cl)PC(C#CC)CCl

Reactant (Å):
C 2.403 -0.642 -1.589
C 1.365 -0.329 -0.858
C 0.325 -0.040 -0.124
C 0.180 0.965 1.007
C -0.167 2.353 0.514
Cl -0.622 3.404 1.887
P -1.252 -0.057 1.684
C -1.001 -0.774 -0.056
C -0.953 -2.276 -0.203
Cl -2.165 -0.115 -1.269
H 2.569 -0.175 -2.550
H 3.123 -1.374 -1.247
H 1.038 1.010 1.677
H -1.010 2.334 -0.171
H 0.689 2.818 0.030
H -2.305 0.839 1.400
H -0.594 -2.542 -1.197
H -0.276 -2.694 0.541
H -1.943 -2.704 -0.061

Transition state (Å), 50.7 kcal/mol above it:
C 1.635 -1.493 -1.478
C 1.515 -0.296 -0.786
C 0.706 0.317 -0.047
C 0.296 1.240 1.037
C -0.256 2.565 0.547
Cl -0.879 3.505 1.932
P -0.927 -0.012 1.699
C -0.971 -0.719 -0.010
C -0.746 -2.071 -0.326
Cl -1.988 0.116 -1.199
H 1.642 -1.461 -2.563
H 2.315 -2.229 -1.060
H 1.109 1.425 1.739
H -1.076 2.431 -0.149
H 0.526 3.163 0.086
H -2.120 0.744 1.650
H 0.437 -1.980 -1.075
H -0.433 -2.710 0.491
H -1.377 -2.534 -1.073

Product (Å), at 4.0 kcal/mol:
C 2.261 -1.127 -1.873
C 1.580 -0.354 -0.839
C 1.021 0.281 0.019
C 0.274 1.039 1.016
C -0.231 2.343 0.403
Cl -0.924 3.414 1.653
P -1.007 -0.089 1.810
C -1.743 -0.920 0.367
C -1.732 -2.249 0.273
Cl -2.493 0.008 -0.907
H 2.429 -0.518 -2.758
H 3.225 -1.483 -1.516
H 0.943 1.298 1.840
H -1.001 2.169 -0.340
H 0.597 2.885 -0.045
H -2.011 0.885 1.981
H 1.664 -1.990 -2.161
H -1.274 -2.830 1.061
H -2.170 -2.766 -0.570

Bond lengths, start to saddle to product (Å; atoms in order): C3–C8 1.52, 1.97, 3.03; C9–H17 1.09, 1.40, 4.19; C1–H17 3.57, 1.36, 1.09


CC(O)OO → CC=O.OO (loss of acetaldehyde)

Reactant (Å):
C -0.543 -1.098 -0.124
C 0.274 -0.042 0.572
O 1.580 -0.130 0.093
O -0.246 1.269 0.444
O -0.361 1.576 -0.972
H -0.469 -0.967 -1.199
H -1.584 -1.032 0.186
H -0.157 -2.080 0.137
H 0.236 -0.155 1.661
H 2.088 0.583 0.488
H -1.312 1.718 -1.028

Transition state (Å), 46.6 kcal/mol above it:
C -0.371 -1.214 -0.226
C 0.412 -0.377 0.728
O 1.679 -0.159 0.538
O 0.106 1.309 0.258
O -0.688 1.550 -0.917
H -0.044 -1.031 -1.245
H -1.438 -1.030 -0.133
H -0.171 -2.257 0.026
H 0.039 -0.355 1.756
H 1.226 0.939 0.069
H -1.246 2.267 -0.596

Product (Å), at 6.9 kcal/mol:
C -0.714 -1.175 0.373
C 0.470 -0.788 1.194
O 1.044 0.277 1.125
O -0.089 2.127 -0.662
O -0.013 1.278 -1.838
H -0.979 -0.395 -0.333
H -1.549 -1.387 1.043
H -0.489 -2.101 -0.156
H 0.833 -1.542 1.911
H 0.384 1.567 -0.022
H 0.608 1.783 -2.371

Changing bonds at start, saddle and product (Å; atoms numbered as listed): C2–O4 1.42, 1.78, 3.50; O3–H10 0.96, 1.28, 1.85; O4–H10 2.43, 1.20, 0.97